Computed reactions, easiest found (gas phase, no zero-point energy; reactants and products apart; ±3 kJ/mol)

Start: C=C(SC=O)C(CC)NC
- C=C1S[C@H](O)N(C)[C@@H]1CC: activation energy 132 kJ/mol, ΔE = -22 kJ/mol
- CCC(NC)C(=S)CC=O: activation energy 195 kJ/mol, ΔE = 3 kJ/mol
- C=C.CN/C=C(/C)SC=O: activation energy 235 kJ/mol, ΔE = 81 kJ/mol
- C=CC(CC)NC.O=C=S: activation energy 316 kJ/mol, ΔE = -41 kJ/mol

* * *

Start: C=C=CO.NC1(N)OC1O
- C#CCO.NC(N)(O)C=O: activation energy 221 kJ/mol, ΔE = -49 kJ/mol